Calculated barriers for different R in [R]CN(C)C=C ([1,4] hydrogen shift) (gas phase, no zero-point energy; lowest routes found; from a machine-learned potential, ±0.6 kcal/mol)

R = 4-chlorophenyl: C=CN(C)Cc1ccc(Cl)cc1 → C/C=[N+](/C)[CH-]c1ccc(Cl)cc1

R,barrier / kcal/mol,reaction energy / kcal/mol
formyl,40.5,8.6
carboxy,40.8,12.5
methoxycarbonyl,41.7,13.9
acetyl,41.9,10.9
cyano,43.0,14.7
vinyl,45.4,18.7
dihydroxyboryl,45.5,15.7
4-chlorophenyl,46.2,23.5
2-furyl,46.5,23.1
2-thienyl,47.0,23.7
methylsulfonyl,48.5,25.1
mercapto,49.6,29.8